Addition: 6 computed examples (gas phase, electronic energies; relative to separate molecules; closed-shell steps only; machine-learned potential)

(barrier; kcal/mol)
- C/C=C/CO.C=CO → CCC(CO)CC=O: 29.8 ± 0.3
- Br.C=C/C=C/C(C)C → C=CC(Br)CC(C)C: 31.2 ± 0.6
- C/C=C\OC(C)=O.CNC → CCC(CNC)OC(C)=O: 94.1 ± 0.7
- C=C/C=C/P(C)C.c1c[nH]cn1 → C=C/C=C/P(C)CC1C=NCN1: 73.3 ± 0.8
- C/C=C/S(C)(=O)=O.S → CC(S)C=S(C)(=O)O: 31.9 ± 0.6
- C=C(CCl)PC.F[C@@H]1C[C@@H]1S → CP[C@H](CCl)CS[C@H]1C[C@H]1F: 43.9 ± 0.8